Calculated relative energies of isomers, kJ/mol (gas phase, electronic energies; best shapes found; machine-learned potential, ±2 kJ/mol)

CCCNOC(C)=N  0
CCCN1OC1(C)N  41
C=C(N)ONCCC  54

CNSN(C)C(C)Cl  0
CNSN(C)CCCl  35
CNS[NH+](C)C[CH-]Cl  318

C1=NCN[SiH2]1  0
C=N[SiH2]C=N  81
C=N/C=[SiH]\N  107
C1=NC[NH2+][SiH-]1  122
C=NC[NH+]=[SiH-]  125
C=NC[SiH]=N  133

C=C(Br)/C(N)=C/Cl  0
NC1=C(Br)CC1Cl  14
C[C@@]1(Br)C(=N)[C@H]1Cl  99